Computed reactions, easiest found (gas phase, no zero-point energy; products apart; closed-shell steps only; from a machine-learned potential)

CC1(P(F)F)COCO1
→ CC1=COCO1.FPF: ΔE = 29.5 ± 0.6 kcal/mol, activation energy 61.0 ± 0.7 kcal/mol
→ CC1(F)COCOP1F: ΔE = 5.7 ± 0.6 kcal/mol, activation energy 61.4 ± 0.7 kcal/mol
→ C=C(C)OCOP(F)F: ΔE = -17.6 ± 0.6 kcal/mol, activation energy 64.3 ± 0.7 kcal/mol
→ C=C(COCO)P(F)F: ΔE = 9.7 ± 0.7 kcal/mol, activation energy 67.5 ± 0.6 kcal/mol

* * *

FC#C[C@]12C[C@H]1[C@@H]2F
→ C=C/C(C#CF)=C/F: ΔE = -23.7 ± 0.6 kcal/mol, activation energy 44.1 ± 0.6 kcal/mol
→ C=C(C#CF)/C=C/F: ΔE = -24.2 ± 0.6 kcal/mol, activation energy 51.7 ± 2.1 kcal/mol
→ FC#C[C@H]1C=C[C@@H]1F: ΔE = -12.9 ± 0.6 kcal/mol, activation energy 63.8 ± 2.1 kcal/mol
→ FC=C=C1C=CC1F: ΔE = -26.9 ± 0.6 kcal/mol, activation energy 72.7 ± 0.6 kcal/mol
→ FC=C=C1CC=C1F: ΔE = -28.2 ± 0.6 kcal/mol, activation energy 78.8 ± 0.6 kcal/mol

* * *

C[C@H]1C[Si@@H](C)N1
→ C=CC.C[SiH]=N: ΔE = 44.9 ± 0.4 kcal/mol, activation energy 53.2 ± 0.4 kcal/mol  (retro-[2+2] cycloaddition)
→ [CH2-][Si@@H]1C[C@H](C)[NH2+]1: ΔE = 42.1 ± 0.4 kcal/mol, activation energy 62.2 ± 0.4 kcal/mol  ([1,3] hydrogen shift)
→ C/[SiH]=N\C(C)C: ΔE = 26.8 ± 0.4 kcal/mol, activation energy 103.1 ± 0.4 kcal/mol

* * *

O=C1CCC(O)S1
→ O=C(O)CCC=S: ΔE = 6.5 ± 0.5 kcal/mol, activation energy 48.1 ± 0.5 kcal/mol
→ O=CCCC(O)=S: ΔE = 14.3 ± 0.5 kcal/mol, activation energy 49.0 ± 0.5 kcal/mol
→ O=CCCC(=O)S: ΔE = 10.6 ± 0.5 kcal/mol, activation energy 54.5 ± 0.5 kcal/mol
→ O=C(S)C/C=C/O: ΔE = 20.3 ± 0.5 kcal/mol, activation energy 65.9 ± 0.5 kcal/mol
→ O=C=CCC(O)S: ΔE = 30.0 ± 0.5 kcal/mol, activation energy 67.3 ± 0.5 kcal/mol
→ OC1=CCC(O)S1: ΔE = 19.8 ± 0.5 kcal/mol, activation energy 78.8 ± 0.5 kcal/mol  ([1,3] hydrogen shift)
→ CCC(=O)SC=O: ΔE = 8.7 ± 0.5 kcal/mol, activation energy 94.4 ± 0.5 kcal/mol